Computed activation energies (gas phase, no zero-point energy; relative to separate molecules; machine-learned potential)

N/C=C1\C=NBSN1
- N=C1C=NBSC1N: barrier 38 ± 2 kcal/mol
- NCC1=NSBN=C1: barrier 54 ± 1 kcal/mol
- N=CC1=CNBSN1: barrier 66 ± 1 kcal/mol
- N/C=C1\[CH-][NH+]=BSN1: barrier 79 ± 2 kcal/mol

---

N/C(Br)=C\Cl.NB1CCN1
- NB1CC[NH+]=C(N)C1Cl.[Br-]: barrier 33 ± 1 kcal/mol
- NC(Br)(CCl)NB1CCN1: barrier 57 ± 1 kcal/mol

---

C/C(=C\CCN=O)C(C)O
- C=C[C@](C)(ON=C)[C@H](C)O: barrier 32 ± 1 kcal/mol
- C=C[C@](C)(ON=C)[C@@H](C)O: barrier 33 ± 1 kcal/mol
- C/C(O)=C(\C)C1CCNO1: barrier 50 ± 1 kcal/mol
- C[C@H]([C@H](C)O)[C@@H]1CC=NO1: barrier 61 ± 1 kcal/mol
- C/C(=C\C/C=N/O)C(C)O: barrier 62 ± 1 kcal/mol
- C=C/C(C)=C/CCN=O.O: barrier 69 ± 1 kcal/mol

---

CC1=C=C(C)C(=O)C(C)N1
- C=C(C#CC)C(=O)C(C)N: barrier 53 ± 1 kcal/mol
- C[C@@]12C(=O)[C@H]3C[C@@H]1[C@]2(C)N3: barrier 64 ± 1 kcal/mol
- CC1=CC(C)=NC(C)C1=O: barrier 77 ± 1 kcal/mol